Isomers, calculated energies in kJ/mol (electronic energies, gas phase; best shapes found)

| isomer | energy |
|---|---|
| Sc1ccccc1 | 0 |
| S=C1C=CCC=C1 | 86 ± 2 |
| S=C1C=CC=CC1 | 100 ± 2 |
| C1=C[C@H]2S[C@H]2C=C1 | 113 ± 2 |
| C1=CCC2SC2=C1 | 214 ± 2 |
| SC1=C=CC=CC1 | 306 ± 2 |

---

| isomer | energy |
|---|---|
| CC(F)C=N | 0 |
| C/C(F)=C\N | 13 ± 1 |
| CC1(F)CN1 | 52 ± 1 |

---

| isomer | energy |
|---|---|
| O=C[C@]1(Br)O[C@@H]1CF | 0 |
| O=CCO/C=C(\F)Br | 16 ± 2 |
| FOC1COC=C1Br | 251 ± 2 |

---

| isomer | energy |
|---|---|
| C#CCC(=O)/C=C(\C)[O-] | 0 |
| C#C/C=C(\[O-])CC(C)=O | 21 ± 2 |
| CC(=O)C1C=[C-]CC1=O | 76 ± 2 |
| [CH-]=C1CC(=O)C1C(C)=O | 172 ± 2 |

---

| isomer | energy |
|---|---|
| [N-]=[N+]=NC(=O)c1ccccc1 | 0 |
| c1ccc(-c2nnno2)cc1 | 56 ± 3 |
| [N-]=[N+]=NC1C=CC=CC1=C=O | 210 ± 3 |

---

| isomer | energy |
|---|---|
| CCC(C)(SC)C(C)=O | 0 |
| C=C(SC)C(C)(O)CC | 58 ± 3 |
| CC[C@]1(C)O[C@]1(C)SC | 93 ± 3 |

---

| isomer | energy |
|---|---|
| CC1=COCC(C(=N)N)=C1C | 0 |
| CC1=C(C)C(C(=N)N)=COC1 | 1 ± 3 |
| C=C(C)/C(C)=C(\C=O)C(=N)N | 19 ± 3 |
| C=C1C2=COC[C@]1(C)N[C@@H]2N | 205 ± 3 |

---

| isomer | energy |
|---|---|
| C/C(C(N)=S)=C(/O)Cl | 0 |
| C/C(C(=O)Cl)=C(\N)S | 8 ± 2 |
| C[C@]1(Cl)C(=O)S[C@@H]1N | 12 ± 2 |
| C[C@]1(C(=O)Cl)S[C@@H]1N | 34 ± 2 |
| CC(S)(C=N)C(=O)Cl | 49 ± 2 |
| C=C(C(=O)Cl)C(N)S | 57 ± 2 |
| CC([S-])(C=[NH2+])C(=O)Cl | 107 ± 2 |
| C/C(SC=[NH2+])=C(\[O-])Cl | 126 ± 2 |
| C[C@@]1([C]N)S[C@@]1(O)Cl | 226 ± 2 |

---

| isomer | energy |
|---|---|
| C=C(C)N[Si@@H]1C[C@@H](CC)C1 | 0 |
| C[C@H]1C[C@@H](C)N[C@H]2[SiH2]C[C@H]12 | 71 ± 3 |
| C=C(C)N[C@H]1[SiH2]C[C@@H]1CC | 120 ± 3 |

---

| isomer | energy |
|---|---|
| CBO[C@@H](C)[C@H]1CO1 | 0 |
| CBOCCC1CO1 | 14 ± 2 |
| C[BH2-][O+]1C/C1=C/CO | 286 ± 2 |
| C[BH2-][O+]1C[C@H]1[C@H]1CO1 | 286 ± 2 |